Isomers by computed energy, kcal/mol (gas phase, no zero-point energy; best shapes found; ±0.8 kcal/mol)

| isomer | energy |
|---|---|
| C=CC(C)=C=N/C(C=O)=C/C | 0.0 |
| CCC1=C([O-])CC=C(C)C#[N+]1 | 3.1 |
| CCC(=C=O)/N=C1/CC=C1C | 3.7 |
| C=CC(C)=C=NC(=C=O)CC | 6.7 |
| C/C=C1\C\C1=N/C(=C=O)CC | 26.0 |